Calculated reactions, lowest barriers found (electronic energies, gas phase; relative to separate molecules; products apart, ions in contact; closed-shell steps only)

reaction, barrier, reaction energy (kcal/mol)
CC[C@@]1(N)CC[C@]1(F)Br -> Br.CCC1(N)CC=C1F | 53 ± 1 | +28 ± 1
CC(C)(C)[C@@H]1[C@@H]2[C@H](N)[C@@H]21 -> CC(C)(C)[C@@H]1C[C@@H]1C=N | 38 ± 1 | -26 ± 1
C/C=C(\C(C)=S)C1(C)CC1 -> C=C/C(C)=C(\CC)C(C)=S | 63 ± 2 | -8 ± 1
C=C(C)[C@H]1[C@@H]2[C@H]1[C@H]2[C@@H]1CO1 -> CC(C)=C[C@@H]1C=C1[C@@H]1CO1 | 53 ± 1 | +5 ± 1
C=C(C)[C@H]1[C@@H]2[C@H]1[C@H]2[C@@H]1CO1 -> C=C(C)[C@H]1[C@H]2[C@H](CC=O)[C@@H]12 | 58 ± 2 | -20 ± 1
CC(C)[C@H]1[C@H]2[C@H](Cc3ccccc3)[C@@H]12 -> CC(C)[C@H]1[C@H]2[C@H](CC3=C=CC=CC3)[C@@H]12 | 108 ± 1 | +76 ± 1
Nc1ccc(/C=C(\[O-])F)cc1 -> F.Nc1ccc(C#C[O-])cc1 | 32 ± 1 | +17 ± 1
FC1=CCCC1.SCC1SS1 -> FC1(SCC2SS2)CCCC1 | 42 ± 1 | -24 ± 1
FC1=CCCC1.SCC1SS1 -> F[C@@]1(S[C@@H](S)CS)C=CCC1 | 45 ± 1 | -16 ± 1
FC1=CCCC1.SCC1SS1 -> F[C@@H]1CCC[C@H]1SCC1SS1 | 48 ± 1 | -23 ± 1
FC1[C@@H]2C[C@@H]12 -> C=C/C=C/F | 45 ± 1 | -24 ± 1
FC1[C@@H]2C[C@@H]12 -> FC1C=CC1 | 57 ± 1 | -14 ± 1
FC1[C@@H]2C[C@@H]12 -> C1=C2CC12.F | 100 ± 1 | +46 ± 1